Calculated barriers (gas phase, no zero-point energy; relative to separate molecules)

From CN/C=C1/COC(=O)C1
→ C=C(/C=N/C)CC(=O)O: Ea = 37.5 ± 0.6 kcal/mol
→ C/N=C/C1COC(=O)C1: Ea = 64.4 ± 0.6 kcal/mol  ([1,3] hydrogen shift)
→ CN/C=C1\C=C(O)OC1: Ea = 76.3 ± 0.6 kcal/mol  ([1,3] hydrogen shift)
→ CN/C=C(/C=O)CC=O: Ea = 82.2 ± 0.6 kcal/mol
→ C=C(/C=N/C)COC=O: Ea = 83.1 ± 0.6 kcal/mol

---

From C[C@]1(Br)[C@@H]2PCN1[C@@H]2F
→ C/C(Br)=C\PC/N=C/F: Ea = 43.6 ± 2.1 kcal/mol
→ C/C(Br)=N\CP/C=C/F: Ea = 53.6 ± 2.1 kcal/mol

---

From O=S(=O)(O)CC1CO1
→ O=S1(=O)CC(O)CO1: Ea = 50.0 ± 0.6 kcal/mol
→ C=S(=O)(O)OCC=O: Ea = 58.5 ± 0.6 kcal/mol
→ CC(=O)CS(=O)(=O)O: Ea = 67.7 ± 2.1 kcal/mol
→ O.O=S(=O)=CC1CO1: Ea = 71.0 ± 0.6 kcal/mol  (loss of water)
→ O=S(O)(O)=CC1CO1: Ea = 71.8 ± 0.6 kcal/mol  ([1,3] hydrogen shift)
→ C=COCOS(=O)O: Ea = 82.5 ± 0.6 kcal/mol

---

From C=CSCCC.N=C(F)N=C=S
→ CCCSC1CC(=S)N=C(F)N1: Ea = 22.3 ± 0.8 kcal/mol  ([4+2] cycloaddition)
→ CCCSC1CNC(F)=NC1=S: Ea = 34.9 ± 0.9 kcal/mol  ([4+2] cycloaddition)
→ CCCSCC/N=C(\F)N=C=S: Ea = 51.8 ± 0.9 kcal/mol  (addition)
→ C=C(SCCC)C(=S)/N=C(\N)F: Ea = 55.0 ± 0.8 kcal/mol  (addition)
→ CCCSC(CF)C(=S)N=C=N: Ea = 56.6 ± 0.8 kcal/mol
→ CCCSC(CF)C(=N)N=C=S: Ea = 65.3 ± 0.9 kcal/mol